[1,2] hydrogen shift: 12 computed examples (gas phase, electronic energies; closed-shell steps only)

barrier, reaction energy in kcal/mol
CC[C@@H](C)[C@]1(CF)C=CC#[PH]1 → CC[C@@H](C)[C@]1(CF)C=CC=P1: 12.8 ± 2.1, -61.9 ± 2.2
CSCOc1[nH+][c-]cs1 → CSCOc1nccs1: 42.7 ± 0.6, -48.2 ± 0.6
CC/C(=N\CS)NC(C)NO → CC/C(=N\CS)NC(C)[NH2+][O-]: 49.2 ± 0.8, 19.4 ± 0.8
C=C1CCCC1C#CNS → C=C1CCC/C1=C/[C]NS: 55.5 ± 0.7, 7.9 ± 0.7
CC1CN=NCC1=O → CC1C=[NH+][N-]CC1=O: 62.2 ± 0.6, 13.1 ± 0.6
CCC1=C([SiH3])CO1 → CCC1=[O+][CH-]C1[SiH3]: 67.0 ± 0.5, 45.8 ± 0.5
ClC1=C(Br)C(Cl)O1 → ClC1=[O+][C-](Cl)C1Br: 67.5 ± 0.5, 40.1 ± 2.1
CC1CNC(C=N)=N1 → CC1=[NH+][C-](C=N)NC1: 72.5 ± 0.6, 38.2 ± 0.7
CCO[C@@](Cl)(Br)[C@H]1S[C@@H]1Br → CCOC(Cl)(Br)[C-]1[SH+]C1Br: 73.1 ± 0.7, 59.2 ± 0.7
FC(F)(Cl)N1CC1 → FC(F)(Cl)[NH+]1[CH-]C1: 73.9 ± 0.5, 61.6 ± 0.5
COCC1C=C[NH+]=C1F → COCC1[CH+]CN=C1F: 78.7 ± 0.6, 57.1 ± 0.6
C=NN(/C=C/C)CC → [CH]NN(/C=C/C)CC: 83.7 ± 0.6, 40.1 ± 0.6